Calculated reactions, lowest barriers found (gas phase, no zero-point energy; products apart; closed-shell steps only)

Start: CCC(N)C(=O)CCO
1. C=C(O)C(N)CC.C=O; activation energy 178 ± 3 kJ/mol; energy change +131 ± 3 kJ/mol  (loss of formaldehyde)
2. CCC(N)/C(O)=C/CO; activation energy 235 ± 3 kJ/mol; energy change +38 ± 3 kJ/mol
3. CC/C(N)=C(\O)CCO; activation energy 314 ± 3 kJ/mol; energy change +43 ± 3 kJ/mol  ([1,3] hydrogen shift)
4. C=O.CCC(N)C(C)=O; activation energy 394 ± 3 kJ/mol; energy change +83 ± 3 kJ/mol  (loss of formaldehyde)

* * *

Start: O=NC1=CC=CC1CF
1. O=NC1=C(CF)CC=C1; activation energy 126 ± 9 kJ/mol; energy change +4 ± 9 kJ/mol  ([1,5] hydrogen shift)
2. O=NC1C=CC=C1CF; activation energy 146 ± 9 kJ/mol; energy change +28 ± 9 kJ/mol  ([1,5] hydrogen shift)
3. O=NC1=CC(CF)C=C1; activation energy 189 ± 9 kJ/mol; energy change +12 ± 9 kJ/mol  ([1,5] shift of a group)
4. O=NC1(CF)C=CC=C1; activation energy 204 ± 9 kJ/mol; energy change +30 ± 9 kJ/mol  ([1,5] shift of a group)

* * *

Start: C[C@@](N)(CO)[C@H](Cl)/C=C/CN
1. CC(N)(/C=C\C=C\N)CO.Cl; activation energy 247 ± 3 kJ/mol; energy change +49 ± 3 kJ/mol  (loss of hydrogen chloride)
2. C=C(N)CO.NCC/C=C/Cl; activation energy 249 ± 3 kJ/mol; energy change +95 ± 3 kJ/mol
3. C/C(=C/O)C(Cl)/C=C/CN.N; activation energy 324 ± 3 kJ/mol; energy change +64 ± 3 kJ/mol  (loss of ammonia)
4. C=C(N)CO.NC/C=C/CCl; activation energy 353 ± 3 kJ/mol; energy change +95 ± 3 kJ/mol

* * *

Start: N[C@@]1(O)OC[C@H]1O
1. NC(=O)C(O)CO; activation energy 103 ± 2 kJ/mol; energy change -111 ± 2 kJ/mol
2. COC(N)(O)C=O; activation energy 352 ± 2 kJ/mol; energy change -9 ± 2 kJ/mol